Lowest calculated barriers found (gas phase, electronic energies; products apart; closed-shell steps only; ±0.6 kcal/mol)

Start: C=CCCC(=O)C(O)F
→ C=CCCC(=O)C=O.F: energy change 13.6 kcal/mol, barrier 53.4 kcal/mol  (loss of hydrogen fluoride)
→ C=CCOC(=C)C(O)F: energy change 19.5 kcal/mol, barrier 56.0 kcal/mol  ([3,3] sigmatropic shift)
→ O/C(F)=C1/CCCCO1: energy change 2.7 kcal/mol, barrier 60.0 kcal/mol
→ OC(F)C1(O)CC=CC1: energy change -8.8 kcal/mol, barrier 60.4 kcal/mol
→ O=C1CCCCOC1F: energy change -6.5 kcal/mol, barrier 65.3 kcal/mol
→ C=CC=C.O=CC(O)F: energy change 28.3 kcal/mol, barrier 73.0 kcal/mol  (loss of butadiene)
→ C=CC/C=C(/O)C(O)F: energy change 12.0 kcal/mol, barrier 75.4 kcal/mol  ([1,3] hydrogen shift)
→ C=CCCC=O.O=CF: energy change 12.1 kcal/mol, barrier 92.7 kcal/mol

* * *

Start: CC(=O)OC(O)C(=O)CC#N
→ CC(=O)O.N#CCC(=O)C=O: energy change 14.6 kcal/mol, barrier 55.9 kcal/mol  (loss of acetic acid)